Easiest reactions found, calculated (gas phase, electronic energies; products apart; machine-learned potential)

Reactions of CN/N=C1\CC=C1C
→ C=CC(C)=C=NNC: reaction energy 4.9 ± 0.6 kcal/mol, barrier 37.8 ± 0.6 kcal/mol
→ C/C=C(/C)[C]/N=N/C: reaction energy 12.1 ± 0.6 kcal/mol, barrier 66.9 ± 0.6 kcal/mol
→ C=C1[C@H]2C[C@@]12NNC: reaction energy 41.7 ± 0.6 kcal/mol, barrier 69.3 ± 0.6 kcal/mol
Reactions of C=C1OOC=C1CC
→ CCC1(C=O)CC1=O: reaction energy -38.3 ± 0.3 kcal/mol, barrier 11.2 ± 2.0 kcal/mol
Reactions of CC#CC(C)(Cl)CCl
→ CC(Cl)=C=C(C)CCl: reaction energy -0.1 ± 0.6 kcal/mol, barrier 50.1 ± 0.6 kcal/mol
→ C=C(C#CC)CCl.Cl: reaction energy 16.3 ± 0.6 kcal/mol, barrier 50.8 ± 0.6 kcal/mol
→ CC#C/C(C)=C/Cl.Cl: reaction energy 14.0 ± 0.6 kcal/mol, barrier 52.3 ± 0.6 kcal/mol
→ C=C=C=C(C)CCl.Cl: reaction energy 25.9 ± 0.6 kcal/mol, barrier 54.4 ± 0.6 kcal/mol
→ CC1=C(Cl)C1(C)CCl: reaction energy 17.1 ± 0.6 kcal/mol, barrier 61.9 ± 2.1 kcal/mol
→ CC#CCC(C)(Cl)Cl: reaction energy -1.1 ± 0.6 kcal/mol, barrier 73.1 ± 0.6 kcal/mol
→ C=C=C1CC1(C)Cl.Cl: reaction energy 35.6 ± 0.6 kcal/mol, barrier 74.8 ± 0.6 kcal/mol